Calculated relative energies of isomers, eV (electronic energies, gas phase; best shapes found; machine-learned potential)

CC(Br)C(=N)CBr  0.00
C[C@@H]1N[C@]1(Br)CBr  0.77 ± 0.02
CC1NCC1(Br)Br  0.77 ± 0.02

CC1(NCN)NCOC1=O  0.00
C[C@@]12NCN[C@]1(O)OCN2  0.10 ± 0.03
CC(C=O)(NC=O)NCN  0.22 ± 0.03
C=NC(C)(NCN)C(=O)O  0.23 ± 0.03

C[SiH](C)/N=C(\O)C#N  0.00
C[SiH2]CNC(=O)C#N  0.74 ± 0.02
C[SiH2]C/N=C(/O)C#N  1.24 ± 0.02
C=NC(O)=C=N[SiH2]C  2.12 ± 0.02
C[SiH]1CN1C(O)=C=N  3.03 ± 0.03
C[SiH2]/C=N/C1(O)C=N1  3.19 ± 0.02
C[SiH-]C/[NH+]=C(/O)C#N  3.55 ± 0.09

CCNC/C(C(C)=O)=C(\C)Cl  0.00
C/C(Cl)=C1\CNCCOC1C  0.18 ± 0.03
C/C=C(/CNCC=O)C(C)Cl  0.31 ± 0.03
C=NCCOC(C)/C=C(/C)Cl  0.79 ± 0.03
C=NC/C(=C(\C)Cl)C(C)OC  0.89 ± 0.03
C=COCCNC/C=C(\C)Cl  1.06 ± 0.03
C/C(Cl)=C1\C[NH2+]C[CH-]OC1C  3.16 ± 0.03

CC(C)=C(C=O)ON=C=S  0.00
C=C(C)C1(C=O)ON=C1S  0.23 ± 0.03
C=C(C)C1(C=O)ONC1=S  0.24 ± 0.03
C=C(C)/C(=C/O)ON=C=S  0.28 ± 0.03
C=C(C)C1(C=O)S/C1=[NH+]/[O-]  0.66 ± 0.03
C=C(C)[C@@]1(C=O)ON2S[C@H]21  0.99 ± 0.03

C[C@@H]1S[C@]1(C)CF  0.00
CC(C)C(=S)CF  0.17 ± 0.02
CC(C)=C(S)CF  0.21 ± 0.02
CC(C)/C(S)=C\F  0.34 ± 0.02

CNC12[N+]#S13[BH-](C=O)C23  0.00
C/N=C1/N[S+]2[BH-](C=O)C12  0.32 ± 0.03
C/N=C1/C[BH-](C=O)[S+]=N1  0.50 ± 0.03
C/N=C1/C2[BH-]3C(O)N1[S+]32  0.70 ± 0.03

N/C=C/C#CC=C=NCF  0.00
N/C=C/C#CC#CNCF  0.25 ± 0.03
N=CCC#CC#CNCF  0.41 ± 0.03

CN[Si](C)=C=C=N  0.00
C[Si]1(C=C=N)CN1  0.01 ± 0.02
C[Si]1(C#CN)CN1  0.41 ± 0.02
C[Si]1(C#C[NH-])C[NH2+]1  1.03 ± 0.02

O=C1C(Cl)=CCC1F  0.00
OC1=C(F)CC=C1Cl  0.48 ± 0.02
OC1=C(Cl)C=CC1F  0.56 ± 0.02
O=C=C(Cl)/C=C\CF  1.27 ± 0.02
O=C1[C@@H](Cl)[C@H]2C[C@@]12F  1.34 ± 0.02
O=C1[C@@H](F)[C@@H]2C[C@]12Cl  1.38 ± 0.02
C=C/C(Cl)=C1/OC1F  2.03 ± 0.02